Retro-[4+2] cycloaddition: 12 computed examples (electronic energies, gas phase; products apart; closed-shell steps only; machine-learned potential)

reaction energy, barrier in kcal/mol
CC1=C=NOCC1O → C/C(C#N)=C/O.C=O: -62.1 ± 0.6, 1.5 ± 0.6
CC1=C(NN)ONC(F)(S)S1 → CC(=S)C(=O)NN.N=C(F)S: -41.1 ± 0.8, 14.4 ± 0.8
S=C1OC(S)=C=C2NN12 → O=C=S.SC#CC1=NN1: -40.9 ± 0.6, 15.5 ± 0.6
O=c1ncoc(F)c1Cl → C#N.O=C=C(Cl)C(=O)F: 17.1 ± 0.6, 34.5 ± 0.6
NC1CSSC=N1 → C=S.N/C=N/C=S: 28.8 ± 0.5, 34.6 ± 0.5
CC1=C=CC(C)CN1N → C=NN.CC#C/C=C/C: 6.5 ± 0.6, 35.5 ± 0.6
CC1=C=C[C@](C)(O)[C@@H]([SiH3])N1 → CC#C/C=C(\C)O.N=C[SiH3]: 9.0 ± 0.7, 37.1 ± 0.7
CSC1(C)NCOCS1 → C=O.C=[NH+]C(C)([S-])SC: 47.4 ± 0.7, 42.1 ± 0.6
BC1=C=C(N)SCC1=O → BC#CC(N)=S.C=C=O: 8.3 ± 0.6, 46.6 ± 2.1
C=C(Cl)C1=CC(Br)CCO1 → C=C.C=C(Cl)C(=O)/C=C/Br: 35.8 ± 0.7, 57.5 ± 0.7
C=C1CC2=C1CCCN2 → C=C.C=C1CC(=N)C1=C: 36.5 ± 0.6, 60.1 ± 0.7
O=c1ncoc(F)c1Cl → FC#CCl.O=C=NC=O: 59.5 ± 0.6, 84.8 ± 0.6